Computed reactions, easiest found (electronic energies, gas phase; reactants and products apart; closed-shell steps only; from a machine-learned potential)

**CCC(NNC)C(C)C**
1. CCC(=N)C(C)C.CN; Ea = 66.7 ± 2.1 kcal/mol; energy change -11.5 ± 0.6 kcal/mol  (loss of methylamine)
2. C=N.CCC(N)C(C)C; Ea = 70.5 ± 0.6 kcal/mol; energy change -5.1 ± 0.6 kcal/mol
3. CC/C=N/NC.CCC; Ea = 96.5 ± 0.6 kcal/mol; energy change 10.0 ± 0.6 kcal/mol
4. C=CC.CCCNNC; Ea = 114.0 ± 0.6 kcal/mol; energy change 25.1 ± 0.6 kcal/mol  (loss of propene)

**C1=NP1.CC1C=CN1C**
1. C[C@@H]1C[C@@H]([C@H]2N=P2)N1C; Ea = 23.3 ± 0.7 kcal/mol; energy change -31.8 ± 0.6 kcal/mol  (addition)
2. C[C@@H]1C[C@@H](P2C=N2)N1C; Ea = 26.6 ± 0.6 kcal/mol; energy change -32.6 ± 0.6 kcal/mol  (addition)
3. CC1=CC(N2CP2)N1C; Ea = 40.8 ± 0.7 kcal/mol; energy change -29.8 ± 0.7 kcal/mol  (addition)